Calculated reactions (electronic energies, gas phase; relative to separate molecules; ±0.8 kcal/mol)

C=C[CH:4]=[CH2:3].CN(C)/[CH:1]=C/C#[CH:2]>>C=C[C@H:4]1[C@@H:1](N(C)C)C=C=[CH:2][CH2:3]1
formed C1–C4, C2–C3
Ea = 22.3 kcal/mol

C=C[CH:4]=[CH2:3].CN(C)/[CH:1]=C/C#[CH:2]>>C=C[C@H:4]1[C@H:1](N(C)C)C=C=[CH:2][CH2:3]1
formed C1–C4, C2–C3
Ea = 24.5 kcal/mol